Loss of isocyanic acid, calculated (electronic energies, gas phase; products apart; closed-shell steps only; ±0.03 eV)

(barrier, reaction energy; eV)
CC1(OC#N)CO1 | C=C1CO1.N=C=O | 1.65 | +0.23
CC(CCC(N)=O)OS(C)(=O)=O | CCC(C)OS(C)(=O)=O.N=C=O | 3.86 | +0.74
COC(C)C(=N)O | C[CH-][OH+]C.N=C=O | 3.78 | +4.03
CC#C/C(OC=N)=C(/C)N=O | CC=C=C=C(C)N=O.N=C=O | 2.59 | -0.08
CN(N)C([SiH3])OC(N)=O | CN(N)C(O)[SiH3].N=C=O | 2.55 | +1.06
CC(CCC(N)=O)ON=O | CCC(C)ON=O.N=C=O | 3.78 | +0.74
CCC[SiH2]N=C=O | CCC=[SiH2].N=C=O | 3.83 | +3.20
CC(CCC(N)=O)P(C)(C)=O | CCC(C)P(C)(C)=O.N=C=O | 3.79 | +0.75